Lowest calculated barriers found (gas phase, no zero-point energy; reactants and products apart; ±0.6 kcal/mol)

reaction, barrier, reaction energy (kcal/mol)
CP(C)C.[N-]=[N+]=NCBr >> CP(C)(C)=N/N=N/CBr  8.6  -16.9
CP(C)C.[N-]=[N+]=NCBr >> CP(C)(C)=N/N=N\CBr  17.6  -13.5
CP(C)C.[N-]=[N+]=NCBr >> CP(C)(C)=NCBr.N#N  21.0  -76.5
C=CO.[N-]=[N+]=NCF >> OC1CN=NN1CF  18.9  -30.7
C=CO.[N-]=[N+]=NCF >> OC1CN(CF)N=N1  20.3  -29.0
C=CO.[N-]=[N+]=NCF >> C=CO/N=N\NCF  41.2  +12.8
C=CO.[N-]=[N+]=NCF >> [NH-]/[N+](CC=O)=N\CF  41.2  -0.7
CN=[N+]=[N-].O >> CN[N+](=[N-])O  49.8  +37.9